Calculated reactions, lowest barriers found (electronic energies, gas phase; products apart; machine-learned potential, ±0.5 kcal/mol)

Reactant: CC(C)(Br)C(S)Cl
Product: CC(C)(Br)C=S.Cl
Reaction energy: 14.5 kcal/mol
Barrier: 41.3 kcal/mol

Reactant: CC(C)(Br)C(S)Cl
Product: CC(C)(Br)[CH-][SH+]Cl
Reaction energy: 31.9 kcal/mol
Barrier: 45.6 kcal/mol

Reactant: CC(C)(Br)C(S)Cl
Product: CC(C)(S)C(Cl)Br
Reaction energy: 1.4 kcal/mol
Barrier: 47.3 kcal/mol

Reactant: CC(C)(Br)C(S)Cl
Product: Br.CC(C)(Cl)C=S
Reaction energy: 17.1 kcal/mol
Barrier: 50.0 kcal/mol

Reactant: CC(C)(Br)C(S)Cl
Product: Br.CC(C)=C(S)Cl
Reaction energy: 18.8 kcal/mol
Barrier: 51.4 kcal/mol

Reactant: CC(C)(Br)C(S)Cl
Product: Br.C=C(C)C(S)Cl
Reaction energy: 21.9 kcal/mol
Barrier: 52.7 kcal/mol